Calculated reactions (gas phase, no zero-point energy; machine-learned potential)

# C=C1N=CC/C1=C/C

| product | barrier (kcal/mol) | kind |
|---|---|---|
| C=CC1=C(C)N=CC1 | 36.8 ± 0.6 | [1,5] hydrogen shift |
| CC1CC2=C1CC=N2 | 60.5 ± 0.6 | ring closure (ring of 4) |
| C/C=C1/C=CN=C1C | 76.5 ± 0.6 | [1,5] hydrogen shift |
| C=C[C@]12CC=N[C@H]1C2 | 83.6 ± 2.1 |  |
| C=C[C@]12C[C@H]1NC2=C | 92.4 ± 0.6 |  |

# CC[SiH2]OC(C)(C=O)SOO

| product | barrier (kcal/mol) | kind |
|---|---|---|
| CC[SiH2]OC(C)(C=O)S(=O)O | 16.2 ± 2.1 | [1,2] shift of a group |